Loss of hydrogen chloride, calculated (gas phase, electronic energies; products apart; closed-shell steps only; ±0.02 eV)

barrier, reaction energy in eV
C=NC(N)(Cl)SC | C=NC(=N)SC.Cl | 0.41 | 0.27
O/C(=N\CCl)C1(F)CS1 | C=NC(=O)C1(F)CS1.Cl | 0.80 | 0.56
F[C@@H]1NCO[C@H]1Cl | C=NC(F)C=O.Cl | 1.37 | 1.02
C#C[C@@H](O)[C@](C)(O)Cl | C#CC(O)C(C)=O.Cl | 1.45 | 0.44
O=C(Cl)OC(Cl)CO | Cl.O=C1OCC(Cl)O1 | 1.65 | -0.13
CCC(O)(Cl)NC(N)=C(C)C | CC/C(O)=N\C(N)=C(C)C.Cl | 1.78 | 0.40
NC1=CCSCC1Cl | Cl.NC1=CCSC=C1 | 2.18 | 0.63
NC(Cl)NC1CC=CC1 | Cl.N/C=N/C1CC=CC1 | 2.22 | 0.38
C#C[C@@H](O)[C@](C)(O)Cl | C#CC(=O)C(C)O.Cl | 2.43 | 0.46
CC1=C(F)CC(Cl)C1 | CC1=C(F)C=CC1.Cl | 2.46 | 0.68
CCN(C)/C(O)=C(/S)Cl | CCN(C)C(O)=C=S.Cl | 2.48 | 1.17
NN1BC(CCl)=CC1 | C=C1BN(N)C=C1.Cl | 2.59 | 0.72
O=C(Cl)OC(Cl)CO | Cl.O=C(Cl)O/C=C/O | 2.61 | 0.86
[SiH3]SCC(Cl)CS | Cl.[SiH3]SCCC=S | 2.92 | 0.84